Loss of methylamine: 5 computed examples (gas phase, no zero-point energy; closed-shell steps only; ±0.6 kcal/mol)

(barrier; kcal/mol)
CCC/C=C/C(N)NC | CCC/C=C/C=N.CN | 55.2
CNNCC(NC)N(C)CN | C/N=C(/CNNC)NC.CN | 76.8
CNN(C)C(C)Br | C=NC(C)Br.CN | 70.3
CNCCCC(O)(S)NC | CN.CNCCCC(=O)S | 36.3
CNC1(C)C=C(C)CN1 | CC1=CC(C)=NC1.CN | 53.0